Computed reactions and barriers (gas phase, no zero-point energy; relative to separate molecules; products apart, ions in contact; closed-shell steps only; machine-learned potential)

C[C@@H](O)[C@H](C)C(=[CH2:1])[NH2:2] → C[C@@H](O)[C@H](C)C([CH3:1])=[NH:2] ([1,3] hydrogen shift): broken N2–H3; formed C1–H3; energy change -23 ± 2 kJ/mol   activation energy 287 ± 2 kJ/mol

C=C(N)[C@@H:1](C)[C@@H:2](C)[OH:3] → C=C(N)/[C:1](C)=[CH:2]\C.[OH2:3] (loss of water): broken C1–H4, C2–O3; formed O3–H4; energy change +57 ± 2 kJ/mol   activation energy 307 ± 2 kJ/mol

C[C@@H]([C@@H](C)[OH:3])[C:2](N)=[CH2:1] → C[C@H]1[C@@H](C)[O:3][CH2:1][C@@H:2]1N (rearrangement): broken O3–H4; formed C1–O3, C2–H4; energy change -4 ± 2 kJ/mol   activation energy 364 ± 2 kJ/mol

C[C@@:4]1(F)C(=[CH2:1])CC[C@@H:2]1[OH:3] → C/[C:4](F)=C(\CC[CH:2]=[O:3])[CH3:1] (rearrangement): broken C2–C4, O3–H5; formed C1–H5; energy change +31 ± 3 kJ/mol   activation energy 222 ± 3 kJ/mol

C[C@@]1(F)C(=[CH2:1])[CH2:2][CH2:3][C@@H:4]1O → CC(F)(C([CH3:1])=[CH2:2])[C:4](O)=[CH2:3] (rearrangement): broken C2–C3, C4–H5; formed C1–H5; energy change +56 ± 3 kJ/mol   activation energy 366 ± 9 kJ/mol

C=C1C[CH2:1][C@@H:2]([OH:3])[C@@]1(C)F → C=C(C[CH3:1])C(C)(F)[CH:2]=[O:3] (rearrangement): broken C1–C2, O3–H4; formed C1–H4; energy change +39 ± 3 kJ/mol   activation energy 372 ± 3 kJ/mol

C[C@@]1(F)[C@H]([OH:3])CC[C:2]1=[CH2:1] → C[C@@]1(F)[C@H]2CC[C@@H:2]1[CH2:1][O:3]2 (rearrangement): broken O3–H4; formed C1–O3, C2–H4; energy change -4 ± 3 kJ/mol   activation energy 622 ± 3 kJ/mol

C=C(C(N)NN)[NH:1][CH2:2][F:3] → C=C(C(N)NN)[N:1]=[CH2:2].[FH:3] (loss of hydrogen fluoride): broken N1–H4, C2–F3; formed F3–H4; energy change +79 ± 3 kJ/mol   activation energy 181 ± 3 kJ/mol

C=C(NCF)[CH:1]([NH2:2])[NH:3]N → C=C(NCF)[CH:1]=[NH:2].N[NH2:3] (fragmentation): broken C1–N3, N2–H4; formed N3–H4; energy change +68 ± 3 kJ/mol   activation energy 260 ± 3 kJ/mol

C=C(NCF)[CH:1](N)N[NH2:2] → C=C(NCF)[C-:1](N)N[NH3+:2] ([1,3] hydrogen shift): broken C1–H3; formed N2–H3; energy change +267 ± 3 kJ/mol   activation energy 281 ± 3 kJ/mol

NNC([C:2](NCF)=[CH2:1])[NH2:3] → NN[C@H]1[C@:2](NCF)([CH3:1])[NH:3]1 (rearrangement): broken N3–H4; formed C1–H4, C2–N3; energy change +72 ± 3 kJ/mol   activation energy 290 ± 3 kJ/mol

C/[N:1]=N/[CH:2](O)F.C[C:3](P)=[C:4]1CC1 → C[N:1](/N=[C:2](\O)F)[C:3](C)(P)[CH:4]1CC1 (addition): broken C2–H5; formed N1–C3, H5–C4; energy change -128 ± 4 kJ/mol   activation energy 144 ± 4 kJ/mol

CC[N+:2](C)(C)[CH2:1][CH2:3]C → CC[N+:2](C)(C)[CH:3](C)[CH3:1] (rearrangement): broken C1–N2, C3–H4; formed C1–H4, N2–C3; energy change 0 ± 2 kJ/mol   activation energy 304 ± 2 kJ/mol

CC[N+:1](C)(C[CH2:3]C)[CH3:2] → CC[NH+:1](C)C[CH:3](C)[CH3:2] (rearrangement): broken N1–C2, C3–H4; formed N1–H4, C2–C3; energy change -16 ± 2 kJ/mol   activation energy 363 ± 3 kJ/mol

CC[CH2:1][N+:2](C)(CC)[CH3:3] → CC/[CH:1]=[N+:2](/C)CC.[CH4:3] (loss of methane): broken C1–H4, N2–C3; formed C3–H4; energy change +33 ± 2 kJ/mol   activation energy 429 ± 3 kJ/mol

CC[CH2:1][N+:2](C)(CC)[CH3:3] → CC/[CH:1]=[N+:2](\C)CC.[CH4:3] (loss of methane): broken C1–H4, N2–C3; formed C3–H4; energy change +37 ± 2 kJ/mol   activation energy 430 ± 3 kJ/mol

CN(S)CC[SH:3].N=C(Cl)C[C:2]#[N:1] → CN(S)CC[S:3][C:2](CC(=N)Cl)=[NH:1] (addition): broken S3–H4; formed N1–H4, C2–S3; energy change -54 ± 4 kJ/mol   activation energy 210 ± 4 kJ/mol

CC(O)(Br)[N:3]=[O:4].O1C2[C-](C(=[CH2:1])[OH:2])[S+]12 → CC(O)(Br)[N:3]([CH2:1]/C(=C1/C2O[S+]12)[O-:2])[OH:4] (addition): broken O2–H5; formed C1–N3, H5–O4; energy change -130 ± 4 kJ/mol   activation energy 48 ± 4 kJ/mol

CC(C)(C)/C(=C(\F)[OH:3])[CH2:1][F:2] → CC(C)(C)C(C(F)=[O:3])=[CH2:1].[FH:2] (loss of hydrogen fluoride): broken C1–F2, O3–H4; formed F2–H4; energy change -60 ± 3 kJ/mol   activation energy 87 ± 3 kJ/mol

CC(C)(C)/C(CF)=[C:1](/[OH:2])[F:3] → CC(C)(C)C(CF)=[C:1]=[O:2].[FH:3] (loss of hydrogen fluoride): broken C1–F3, O2–H4; formed F3–H4; energy change +22 ± 3 kJ/mol   activation energy 205 ± 3 kJ/mol

CC(C)(C)/C([CH2:1][F:2])=[C:3](/O)F → CC(C)(C)C(=[CH2:1])[C:3](O)(F)[F:2] ([1,3] shift of a group): broken C1–F2; formed F2–C3; energy change -61 ± 3 kJ/mol   activation energy 223 ± 3 kJ/mol

C[C:1](C)(/C(CF)=[C:3](/O)F)[CH3:2] → C[C:1](C)=C(CF)[C:3](O)(F)[CH3:2] ([1,3] shift of a group): broken C1–C2; formed C2–C3; energy change -30 ± 3 kJ/mol   activation energy 437 ± 3 kJ/mol

C[C:1](C)([CH3:2])/[C:3](CF)=C(/O)F → C[CH:1](C)[CH2:2]/[C:3](CF)=C(/O)F (rearrangement): broken C1–C3, C2–H4; formed C1–H4, C2–C3; energy change -8 ± 3 kJ/mol   activation energy 503 ± 3 kJ/mol